Calculated relative energies of isomers, kcal/mol (gas phase, electronic energies; best shapes found; ±0.5 kcal/mol)

| isomer | energy |
|---|---|
| C[C@@H]1CC(=O)[C@@](Cl)(Br)S1 | 0.0 |
| C[C@@H]1CC(=O)[C@](Cl)(Br)S1 | 0.9 |
| OC1=C(Cl)SC(Br)CC1 | 3.5 |
| C=C1O[C@@H](C)S[C@]1(Cl)Br | 19.3 |
| C=C1O[C@@H](C)S[C@@]1(Cl)Br | 19.9 |
| O/C(CCC=S)=C(\Cl)Br | 25.0 |
| O/C(CCC=S)=C(/Cl)Br | 25.5 |
| C=CSC(Cl)(Br)C(=C)O | 33.6 |

| isomer | energy |
|---|---|
| S=c1cccco1 | 0.0 |
| O=C1S[C@H]2C=C[C@@H]12 | 20.0 |
| O=C/C=C\C=C=S | 22.7 |
| S=C1O[C@@H]2C=C[C@H]12 | 42.0 |

| isomer | energy |
|---|---|
| CC#C/C=C/Cl | 0.0 |
| C=CC#CCCl | 4.8 |
| C=C=C=CCCl | 12.5 |
| C=C(Cl)C1=CC1 | 20.6 |
| C=C=C1CC1Cl | 22.4 |

| isomer | energy |
|---|---|
| NOC1(Cl)C=C1 | 0.0 |
| NOC1=CC1Cl | 1.9 |
| C#CC(Cl)[NH2+][O-] | 8.3 |

| isomer | energy |
|---|---|
| C#COC(=S)C(=C)C=O | 0.0 |
| C#CCSC(=O)OC#C | 8.7 |
| C#COC(=S)OC=C=C | 29.6 |

| isomer | energy |
|---|---|
| CNC1CC=NC1 | 0.0 |
| C=CCN/C=N/C | 8.5 |
| C=CNC/C=N/C | 14.9 |
| CN1[C@@H]2CN[C@H]1C2 | 22.6 |